Easiest reactions found, calculated (gas phase, no zero-point energy; products apart; closed-shell steps only; ±0.03 eV)

reaction, barrier, reaction energy (eV)
CNP/C(C)=C\NF >> CNPC(C)(F)C=N  1.42  -2.09
CNP/C(C)=C\NF >> CNPC(C)/C=N/F  2.21  -0.43
CC(CCF)C(=C=N)C(=O)F >> CC(CCF)/C(C#N)=C(/O)F  1.65  -0.13
CC(CCF)C(=C=N)C(=O)F >> CC(CCF)C(=C=O)C#N.F  2.18  0.44
CC(CCF)C(=C=N)C(=O)F >> C[C@H](CCF)[C@@H](C#N)C(=O)F  2.68  -0.72
CC(CCF)C(=C=N)C(=O)F >> C/C=C(/C=N)C(=O)F.C=CF  2.70  0.95
CC(CCF)C(=C=N)C(=O)F >> C[C@H](CCF)[C@@]1(C(=O)F)C=N1  2.75  0.88
CC(CCF)C(=C=N)C(=O)F >> C/C=C/CF.NC#CC(=O)F  2.83  1.81
CC(CCF)C(=C=N)C(=O)F >> C=CCCF.NC#CC(=O)F  3.03  1.87
CC(CCF)C(=C=N)C(=O)F >> C[C@H]1C[C@@H](F)C(=N)/C1=C(\O)F  3.92  -0.62
C[C@]1(N)POCO[C@@]1(F)CN >> CO[C@@](F)(CN)[C@@](C)(N)P=O  3.14  0.50
C[C@]1(N)POCO[C@@]1(F)CN >> C[C@](N)(P)[C@](F)(CN)OC=O  3.39  0.56
C[C@]1(N)POCO[C@@]1(F)CN >> C/C(N)=P/OCOC(F)CN  4.18  0.53